Easiest reactions found, calculated (gas phase, no zero-point energy; reactants and products apart; closed-shell steps only)

product, reaction energy, barrier (eV)

Start: CC[Si@@H](C)O[C@@H](C)N
CC=N.CC[SiH](C)O	0.62 ± 0.02	2.03 ± 0.02

Start: C[C@@H]1C[C@H](C)SS[C@]1(C)F
C=C1SS[C@@H](C)C[C@H]1C.F	0.68 ± 0.03	2.46 ± 0.03
CC1CC(C)C(C)(F)S1=S	0.53 ± 0.03	2.67 ± 0.09
C=C(F)[C@H](C)C[C@H](C)SS	0.93 ± 0.03	2.89 ± 0.09
C/C=C/[C@@H](C)[C@@](C)(F)SS	0.85 ± 0.03	3.17 ± 0.03

Start: CS[C@@H]1C/C(=C/[SiH3])[C@@H](C)C1
C.CSC1CC=C(C=[SiH2])C1	1.46 ± 0.03	3.57 ± 0.09

Start: CC1=C(CF)OC(C)(Cl)C1=N
C=C1OC(CF)=C(C)C1=N.Cl	0.77 ± 0.03	1.95 ± 0.04
C=C(Cl)C(=N)C(C)C(=O)CF	0.52 ± 0.03	3.41 ± 0.03
CC(=C=CF)C(=N)C(C)(O)Cl	1.34 ± 0.03	3.95 ± 0.03
C/C(C#N)=C(\CF)OC(C)Cl	0.41 ± 0.03	4.20 ± 0.03
C/C=C(\CF)OC(C)(Cl)C#N	0.80 ± 0.03	4.49 ± 0.03

Start: C=C(S)/N=C(\Cl)C(C)O
CC(=S)/N=C(\Cl)C(C)O	-0.40 ± 0.03	2.20 ± 0.03
C/C(S)=N\[C@@]1(Cl)C[C@H]1O	0.50 ± 0.03	2.86 ± 0.03
C=C/C(Cl)=N/C(=C)S.O	0.66 ± 0.03	3.17 ± 0.03

Start: CC/C=C/C(OCOC)=[O+]\C
C=[O+]/C(=C\CCC)OCOC	1.86 ± 0.02	2.45 ± 0.02

Start: CCO/C(O)=C\OC
CCO.COC=C=O	0.93 ± 0.01	1.88 ± 0.01

Start: C/C=C\C=N/CCN=O
C=NOC(/C=C\C)N=C	-0.15 ± 0.03	1.49 ± 0.03
CCC1C=NCC=NO1	-0.85 ± 0.03	1.84 ± 0.03
C/C=C\C1NCC=NO1	-0.88 ± 0.03	1.84 ± 0.03
C/C=C\C=[N+]=CCN[O-]	1.03 ± 0.09	1.87 ± 0.03
C/C=C\C1NCC=[N+]1[O-]	-0.68 ± 0.03	2.06 ± 0.03
C/C=C\C=N/C/C=N/O	-0.66 ± 0.03	2.64 ± 0.03

Start: CCC(F)NC.COn1oo[pH]oc1=O
CC[C@@H](F)N(C)[C@]1(O)OPOON1OC	-0.23 ± 0.05	1.51 ± 0.05

Start: COOC(=S)/C=C(\N)OC
COO/C(S)=C/C(=N)OC	0.42 ± 0.03	0.46 ± 0.03
C=O.CO/C(N)=C/C(=O)S	-2.37 ± 0.03	1.04 ± 0.09
COC(=N)C=C=S.COO	1.34 ± 0.03	1.64 ± 0.03

Start: CCC(C)(/N=C\[SiH3])OCN
C=N.CCC1(C)N=C[SiH2]O1.[H][H]	0.01 ± 0.03	1.79 ± 0.03
C=NC(C)(CC)OCN[SiH3]	-0.57 ± 0.03	2.12 ± 0.03

Start: C#COC.CSC1=N[SiH2]1
CO/C=C/[SiH]1N=C1SC	-2.64 ± 0.03	1.29 ± 0.03
CO/C=C/C(N=[SiH-])=[S+]\C	-2.55 ± 0.03	2.00 ± 0.03
CS[C]N(C)[SiH2]C=C=O	-2.80 ± 0.03	2.41 ± 0.03